Calculated reaction path (gas phase, no zero-point energy; machine-learned potential, ±1.9 kJ/mol)

C#C[C@@H]1CO[C@@H](C)C1 → C#CC(CO)CC=C

Start (Å)
C 3.475 -0.488 0.676
C 2.274 -0.365 0.663
C 0.825 -0.239 0.630
C 0.087 -1.531 0.290
O -1.220 -1.104 -0.029
C -1.143 0.164 -0.698
C -2.215 1.063 -0.125
C 0.289 0.679 -0.477
H 4.531 -0.591 0.690
H 0.468 0.112 1.601
H 0.571 -2.022 -0.562
H 0.026 -2.232 1.119
H -1.326 0.002 -1.763
H -2.252 2.008 -0.668
H -3.187 0.581 -0.195
H -2.008 1.270 0.925
H 0.314 1.730 -0.196
H 0.896 0.549 -1.372

Saddle point (Å), 278 kJ/mol above the start
C 3.234 -0.569 1.068
C 2.064 -0.379 0.851
C 0.650 -0.186 0.557
C -0.067 -1.498 0.194
O -1.278 -1.163 -0.432
C -1.060 0.695 -0.969
C -2.029 1.132 -0.038
C 0.408 0.727 -0.658
H 4.264 -0.729 1.268
H 0.164 0.256 1.429
H 0.558 -2.071 -0.498
H -0.238 -2.105 1.083
H -1.348 0.538 -1.999
H -3.001 1.419 -0.411
H -1.944 -0.237 0.163
H -1.683 1.655 0.845
H 0.721 1.748 -0.442
H 0.989 0.356 -1.501

Product (Å), 60 kJ/mol from the start
C 2.914 -0.592 1.451
C 1.778 -0.508 1.057
C 0.412 -0.431 0.537
C 0.045 -1.805 -0.032
O -1.288 -1.885 -0.503
C -1.103 1.116 -0.819
C -1.624 2.292 -0.468
C 0.303 0.714 -0.493
H 3.910 -0.653 1.813
H -0.259 -0.206 1.372
H 0.681 -2.016 -0.890
H 0.239 -2.569 0.725
H -1.709 0.399 -1.357
H -2.643 2.555 -0.714
H -1.879 -1.826 0.249
H -1.038 3.025 0.073
H 0.834 1.580 -0.095
H 0.830 0.400 -1.397

Changing bonds at start, saddle and product (Å; atoms numbered as listed): O5–C6 1.44, 1.95, 3.02; C7–H15 1.09, 1.39, 4.19; O5–H15 2.60, 1.29, 0.96


NC1SCCP2=CC=21 → N/C=C1/CP1CC=S

Start (Å)
N 1.508 1.849 1.157
C 0.254 1.158 0.907
S 0.464 -0.575 1.509
C -0.536 -1.526 0.324
C 0.099 -1.684 -1.057
P 0.485 -0.053 -1.893
C -0.982 0.947 -1.423
C -0.030 1.019 -0.531
H 1.739 1.801 2.142
H 1.403 2.828 0.922
H -0.608 1.593 1.421
H -0.652 -2.495 0.810
H -1.527 -1.079 0.259
H 1.048 -2.216 -0.965
H -0.551 -2.285 -1.700
H -2.023 1.167 -1.588

Saddle point (Å), 136 kJ/mol above the start
N 1.733 1.302 0.839
C 0.294 1.183 0.875
S -0.164 -0.534 1.675
C -0.619 -1.462 0.288
C 0.332 -1.537 -0.829
P 0.140 0.137 -1.827
C -1.436 0.583 -0.941
C -0.279 1.159 -0.449
H 2.113 1.383 1.773
H 1.988 2.134 0.320
H -0.221 1.843 1.576
H -1.328 -2.254 0.495
H -1.538 -0.501 -0.262
H 1.370 -1.548 -0.510
H 0.126 -2.361 -1.510
H -2.420 0.925 -1.220

Product (Å), -9 kJ/mol from the start
N 1.671 1.872 0.933
C 0.314 1.760 0.713
S -0.095 -1.632 1.909
C -0.442 -2.047 0.382
C 0.412 -1.754 -0.781
P -0.005 -0.091 -1.602
C -1.543 0.502 -0.694
C -0.248 1.005 -0.231
H 1.985 2.742 1.326
H 2.256 1.535 0.187
H -0.306 2.312 1.410
H -1.402 -2.509 0.157
H -2.072 -0.204 -0.064
H 1.461 -1.683 -0.495
H 0.292 -2.498 -1.569
H -2.185 1.142 -1.288

Bond lengths, start to saddle to product (Å; atoms in order): C2–S3 1.85, 1.95, 3.62; C4–H13 1.09, 1.44, 2.50; C7–H13 2.69, 1.28, 1.08